Computed reactions, easiest found (gas phase, electronic energies; relative to separate molecules; from a machine-learned potential)

From CC(=O)OO.O=[O+][O-]

| product | barrier (kcal/mol) | reaction energy (kcal/mol) | kind |
|---|---|---|---|
| CC1(OO)OOOO1 | 30.8 ± 0.5 | 20.4 ± 0.4 | [3+2] cycloaddition |

From O=C(Cc1cccs1)OO.O=[O+][O-]

| product | barrier (kcal/mol) | reaction energy (kcal/mol) | kind |
|---|---|---|---|
| O=C(C[C@]12OOO[C@H]1C=CS2)OO | 6.4 ± 0.9 | -39.5 ± 0.9 | [3+2] cycloaddition |
| O=C(CC1=C[C@H]2OOO[C@H]2S1)OO | 7.7 ± 0.9 | -38.4 ± 0.9 | [3+2] cycloaddition |
| OOC1(Cc2cccs2)OOOO1 | 29.8 ± 0.9 | 19.5 ± 0.9 | [3+2] cycloaddition |